Calculated reactions, lowest barriers found (gas phase, no zero-point energy; products apart; closed-shell steps only; ±0.02 eV)

Start: C=C(C)NC1(O)NN1
* CC(C)=[NH+]C1([O-])NN1, activation energy 1.24 eV, ΔE = 0.73 eV  ([1,5] hydrogen shift)
* C=C(C)NC(=O)NN, activation energy 1.58 eV, ΔE = -1.49 eV
* CC(=N)CNC(=N)O, activation energy 1.70 eV, ΔE = -2.08 eV
* C=C(C)N.O=C1NN1, activation energy 1.83 eV, ΔE = 0.69 eV
* C=C(C)N/C(O)=[NH+]\[NH-], activation energy 1.96 eV, ΔE = 0.62 eV  (ring opening)
* C=C(C)/N=C(/O)NN, activation energy 2.25 eV, ΔE = -0.84 eV
* C=C(C)N=C1NN1.O, activation energy 2.87 eV, ΔE = 1.04 eV  (loss of water)

---

Start: CN1CO[SiH2]CS1
* CNCO[SiH2]C=S, activation energy 2.52 eV, ΔE = 0.65 eV
* CN1CO[SiH](C)S1, activation energy 3.24 eV, ΔE = -0.92 eV
* C=NCO[SiH3].C=S, activation energy 3.48 eV, ΔE = 1.97 eV
* CN(C=O)SC[SiH3], activation energy 3.58 eV, ΔE = 1.09 eV